Calculated start, saddle point and product (electronic energies, gas phase; ±0.7 kcal/mol)

O=C1C=C(CF)NNC1F → F.O=c1cn[nH]c(CF)c1 (loss of hydrogen fluoride)

Reactant (Å):
O -1.7 -1.2 -2.2
C -1.2 -0.6 -1.3
C 0.1 -1.0 -0.8
C 0.7 -0.2 0.2
C 2.0 -0.6 0.9
F 2.7 0.5 1.2
N 0.1 0.9 0.7
N -0.9 1.5 -0.1
C -1.8 0.5 -0.5
F -2.5 -0.1 0.5
H 0.6 -1.9 -1.1
H 1.7 -1.1 1.9
H 2.5 -1.3 0.3
H 0.8 1.6 1.0
H -1.4 2.2 0.4
H -2.6 1.0 -1.2

Transition state (Å), 40.4 kcal/mol above it:
O -1.8 -1.4 -2.1
C -1.1 -0.7 -1.3
C 0.1 -1.1 -0.7
C 0.8 -0.3 0.2
C 2.0 -0.6 0.8
F 2.7 0.5 1.2
N 0.2 0.9 0.6
N -0.9 1.4 -0.0
C -1.6 0.6 -0.8
F -2.9 0.8 0.8
H 0.6 -2.0 -1.0
H 1.9 -1.2 1.8
H 2.7 -1.2 0.2
H 0.8 1.6 1.0
H -1.6 1.8 0.6
H -2.5 1.0 -1.2

Product (Å), at -18.3 kcal/mol:
O -1.6 -1.6 -2.4
C -1.1 -0.9 -1.5
C 0.2 -1.2 -1.0
C 0.7 -0.4 0.1
C 1.9 -0.7 0.8
F 2.5 0.5 1.2
N -0.1 0.6 0.5
N -1.3 0.9 0.0
C -1.8 0.2 -0.9
F -1.4 3.0 1.7
H 0.8 -2.0 -1.3
H 1.8 -1.3 1.6
H 2.7 -1.1 0.1
H 0.3 1.2 1.2
H -1.6 2.4 1.0
H -2.7 0.5 -1.3

Bond lengths, start to saddle to product (Å; atoms in order): N8–H15 1.01, 1.05, 1.76; C9–F10 1.40, 2.09, 3.82; F10–H15 2.53, 1.70, 0.94


CSSC(C)=C=C1CC1 → C=S.CC(=S)C=C1CC1

Reactant (Å):
C 2.2 -2.3 -0.1
S 1.1 -2.8 -1.5
S -0.7 -2.2 -0.8
C -0.7 -0.4 -1.1
C -0.7 0.0 -2.5
C -0.7 0.4 -0.1
C -0.7 1.1 1.0
C 0.1 1.9 2.0
C -1.5 1.8 2.0
H 1.9 -2.8 0.8
H 3.2 -2.5 -0.4
H 2.1 -1.2 0.1
H 0.1 -0.4 -3.1
H -1.7 -0.3 -3.0
H -0.7 1.1 -2.6
H 0.6 1.3 2.7
H 0.5 2.8 1.7
H -2.0 2.7 1.7
H -1.9 1.2 2.8

Transition state (Å), 39.5 kcal/mol above it:
C 1.9 -2.0 -0.2
S 1.0 -2.8 -1.4
S -1.1 -2.4 -0.8
C -0.9 -0.7 -1.0
C -1.2 0.0 -2.3
C -0.1 -0.2 0.0
C -0.1 0.8 0.9
C 0.6 1.5 2.0
C -0.9 1.8 1.7
H 1.9 -2.4 0.8
H 2.7 -1.4 -0.5
H 0.9 -0.8 0.0
H -0.3 -0.1 -3.0
H -2.1 -0.3 -2.7
H -1.2 1.1 -2.1
H 0.8 1.0 2.9
H 1.3 2.3 1.7
H -1.1 2.8 1.2
H -1.6 1.5 2.4

Product (Å), at 12.0 kcal/mol:
C 2.4 -1.4 -1.1
S 1.6 -0.8 -2.4
S -1.8 -2.8 -0.0
C -1.4 -1.2 -0.0
C -2.0 -0.3 -1.0
C -0.5 -0.7 1.0
C -0.0 0.6 0.9
C 0.9 1.5 1.5
C 0.1 1.9 0.3
H 3.2 -2.1 -1.3
H 2.1 -1.2 -0.1
H -0.1 -1.4 1.7
H -1.3 0.2 -1.6
H -2.7 -0.8 -1.7
H -2.6 0.5 -0.5
H 0.6 2.0 2.5
H 2.0 1.4 1.4
H 0.6 1.9 -0.7
H -0.7 2.6 0.4

Bond lengths, start to saddle to product (Å; atoms in order): C1–H12 1.09, 1.52, 3.82; S2–S3 2.04, 2.28, 4.54; C6–H12 3.20, 1.24, 1.08